Isomers, calculated energies in kcal/mol (gas phase, no zero-point energy; best shapes found; ±0.5 kcal/mol)

| isomer | energy |
|---|---|
| [SiH3]C/C=N\O[SiH3] | 0 |
| O/N=C(\[SiH3])C[SiH3] | 21 |
| O=NC([SiH3])C[SiH3] | 38 |
| [O-][NH+]1[SiH2]C1C[SiH3] | 61 |

---

| isomer | energy |
|---|---|
| C=C(CF)C1(Cl)CN(C)C1=C | 0 |
| C=C(CF)C1=C(CCl)N(C)C1 | 2 |
| C#CN(C)C/C(Cl)=C(\C)CF | 19 |